Computed reactions, easiest found (gas phase, no zero-point energy; reactants and products apart; closed-shell steps only; machine-learned potential, ±3 kJ/mol)

C#CCC(O)O.FCC1CCO1
1. C=C(CC(O)O)[C@@H]1C[C@@H](CF)O1; ΔE = -177 kJ/mol   barrier 268 kJ/mol  (addition)

---

N#CC(O)OC=O
1. N#CC=O.O=CO; ΔE = 52 kJ/mol   barrier 95 kJ/mol  (loss of formic acid)
2. O=COC=O.[C-]#[NH+]; ΔE = 100 kJ/mol   barrier 249 kJ/mol
3. N#CC(O)O.[C-]#[O+]; ΔE = 36 kJ/mol   barrier 276 kJ/mol  (loss of carbon monoxide)
4. N=C=CO.O=C=O; ΔE = 51 kJ/mol   barrier 284 kJ/mol  (loss of carbon dioxide)

---

C[BH-]1C(OC(=N)Cl)=CC[NH+]1C
1. C[BH-]1C(OC#N)=CC[NH+]1C.Cl; ΔE = 61 kJ/mol   barrier 183 kJ/mol  (loss of hydrogen chloride)
2. C[BH-]1C(=O)CC[NH+]1C.N#CCl; ΔE = 41 kJ/mol   barrier 184 kJ/mol
3. C[BH-]1C(=O)C(C(=N)Cl)C[NH+]1C; ΔE = -75 kJ/mol   barrier 270 kJ/mol  ([1,3] shift of a group)